[4+2] cycloaddition: 12 computed examples (gas phase, electronic energies; relative to separate molecules; closed-shell steps only; ±4 kJ/mol)

(reaction energy, barrier; kJ/mol)
CCC(=O)C#N.FC1C=CS1 → CCC1=C=N[C@@H]2[C@@H](F)S[C@@H]2O1: 110, 200
C=C(Cl)C(=S)S.O=c1[nH]c(F)ns1 → O=C1NC2(F)CC(Cl)=C(S)SN2S1: -53, 114
C=C1NC1C#N.CC#C/C=C/N → CC1=C=C[C@@H](N)[C@]2(C1)N[C@H]2C#N: -107, 113
C1NC2=C1N=NN2.N=C=C(Br)N=O → N=C1C(Br)=NO[C@@]23CN[C@@]12NN=N3: -271, 88
C=C(N)C(N)=S.Cc1cncs1 → C[C@@]12C=N[C@@H](C[C@@]1(N)C(N)=S)S2: -30, 104
CC(=N)/N=C\O.COC(=N)C=O → CO[C@@]1(C=O)NNC(C)=N[C@H]1O: 60, 394
CCOOC#N.O=NC1=CCS1 → CCOOC1=NC2CSC2=NO1: -222, 84
C/C(F)=C(/C)S.C=C(Cl)/C=C\C → C[C@@H]1C=C(Cl)C[C@](C)(F)[C@@]1(C)S: -195, 127
C=C(CC)PC.O=C1C(F)=C1Cl → CC[C@@]1(PC)C[C@]2(Cl)C(F)=C2O1: 17, 109
FC1C=N1.N#C/N=C/CN → NC[C@@H]1N=C=N[C@H]2[C@H](F)N12: -12, 76
C=C(F)NO.O=C1CC=C1F → ON[C@@]1(F)C[C@H]2CC(=C2F)O1: 98, 182
C=C(O)/C=C/O.CC=C=C(O)F → C[C@@H]1/C(=C(/O)F)CC(O)=C[C@@H]1O: -239, 70